Computed reactions, easiest found (electronic energies, gas phase; relative to separate molecules; ±3 kJ/mol)

Reactant: N=C=C/N=C/N.NC1NCO1
Product: N=C/C=N\[C@H](N)N[C@@H]1NCO1
Reaction energy: -63 kJ/mol
Barrier: 156 kJ/mol